Calculated reactions, lowest barriers found (gas phase, electronic energies; reactants and products apart; closed-shell steps only)

reaction, barrier, reaction energy (kcal/mol)
C[C@@H]1C[Si@H]1S.N#CP1C=CC1 -> CC(C)[SiH]([S-])[P+]1(C#N)C=CC1 | 31.1 ± 0.8 | -31.6 ± 0.8
C[C@@H]1C[Si@H]1S.N#CP1C=CC1 -> C[C@@H]1C[Si@H]1SC(=N)P1C=CC1 | 42.0 ± 0.8 | -5.6 ± 0.8
C[C@@H]1C[Si@H]1S.N#CP1C=CC1 -> C[C@@H]1C[Si@]1(S)/N=C/P1C=CC1 | 44.0 ± 0.8 | -19.2 ± 0.8
CCCNC(O)NO -> CCCN.O=CNO | 36.2 ± 0.6 | 4.8 ± 0.6
CCCNC(O)NO -> CCCN/C=N/O.O | 44.7 ± 0.6 | 1.9 ± 0.6
CCCNC(O)NO -> CCCNC(O)[NH2+][O-] | 55.2 ± 0.6 | 14.3 ± 0.6
C#CCPOC.O=CC12CN1N2 -> COPC=C=C[C@@H](O)[C@]12CN1N2 | 26.1 ± 0.8 | -17.3 ± 0.8
C=C/C=C(/O)Cc1ccncc1 -> C/C=C\C(O)=C\c1ccncc1 | 36.7 ± 0.9 | -2.2 ± 0.8
C=C/C=C(/O)Cc1ccncc1 -> C/C=C\C(O)=C/c1ccncc1 | 38.9 ± 0.8 | -0.2 ± 0.8
C=C/C=C(/O)Cc1ccncc1 -> C=C[C@@H]1[C@@H](O)[C@H]1c1ccncc1 | 73.0 ± 0.8 | 15.6 ± 0.8
C=C/C=C(/O)Cc1ccncc1 -> C=C=C[C@@]1(O)C[C@@H]2C=CN=C[C@H]21 | 96.7 ± 0.9 | 66.3 ± 0.8
C=C/C=C(/O)Cc1ccncc1 -> OC1=C(c2ccncc2)CC=C1.[H][H] | 101.4 ± 2.2 | 13.7 ± 0.8
CS[C@@]1(C=O)C[C@@H]1F -> CSC(=C=O)C(C)F | 45.6 ± 0.6 | -13.2 ± 0.6
CS[C@@]1(C=O)C[C@@H]1F -> C=S.O/C=C1\CC1F | 56.0 ± 0.6 | 46.1 ± 0.6
CS[C@@]1(C=O)C[C@@H]1F -> CSC1(C=O)C=C1.F | 77.3 ± 0.6 | 34.0 ± 0.6
CS[C@@]1(C=O)C[C@@H]1F -> CS.O=CC1=CC1F | 85.8 ± 0.6 | 44.2 ± 0.6
C#C/C(C)=C(/N)O -> C=C=C(C)C(N)=O | 31.6 ± 0.5 | -20.1 ± 0.5
C#C/C(C)=C(/N)O -> C#CC(C)=C=O.N | 44.7 ± 0.5 | 21.8 ± 0.5
C#C/C(C)=C(/N)O -> C#CC(C)C(N)=O | 49.9 ± 0.5 | -15.8 ± 0.5
C#C/C(C)=C(/N)O -> C=C=C(C)C(=N)O | 82.0 ± 0.5 | -7.1 ± 0.5
C1C2[SiH2]ON12.C=C1CC=CP1 -> C1=CP[C@@]2(C1)CO[SiH2][C@@H]1CN12 | 36.1 ± 2.1 | -68.2 ± 0.8
C=CC/C(O)=C/CC#N -> C[C@@H]1CC(=O)[C@@H]1CC#N | 43.2 ± 0.6 | -8.9 ± 0.6
C=CC/C(O)=C/CC#N -> C=CCC(=O)C1CC1=N | 55.6 ± 0.6 | 28.7 ± 0.6
C=CC/C(O)=C/CC#N -> C=CCC1=CCC(=N)O1 | 55.6 ± 0.6 | -1.7 ± 0.6
C=CC/C(O)=C/CC#N -> C[C@@H]1C[C@]1(O)/C=C/C#N | 62.0 ± 0.6 | 7.9 ± 0.6
C=CC/C(O)=C/CC#N -> N#CCC1CCCC1=O | 65.0 ± 2.1 | -28.1 ± 0.6
CP/C=C/C(O)=S -> CP/C=C/C(=O)S | 29.7 ± 0.5 | -0.6 ± 0.5
CP/C=C/C(O)=S -> O/C(S)=C/C1CP1 | 59.3 ± 0.5 | 18.2 ± 0.5
CP/C=C/C(O)=S -> CPCC1SC1=O | 62.6 ± 0.5 | 7.9 ± 0.5
CP/C=C/C(O)=S -> CPC=C=C(O)S | 70.0 ± 0.5 | 31.8 ± 0.5
B/C(CC)=C(/C)S -> BC(CC)C(C)=S | 39.0 ± 0.5 | 2.9 ± 0.5
B/C(CC)=C(/C)S -> BC(=C)C(=C)S.C | 79.7 ± 0.5 | 21.8 ± 0.5
COC(=O)/C=C(\O)CCl -> CO.O=C=CC(=O)CCl | 35.5 ± 0.6 | 37.1 ± 0.6
COC(=O)/C=C(\O)CCl -> CO/C(O)=C/C(O)=C/Cl | 80.0 ± 0.6 | 27.7 ± 0.6
COC(=O)/C=C(\O)CCl -> COC(O)=C=C(O)CCl | 81.5 ± 0.6 | 50.6 ± 0.6
CN(C)/C=C(\O)Cc1ccncc1 -> CN(C)C=C=O.Cc1ccncc1 | 100.1 ± 0.9 | 27.6 ± 0.9